[R]c1c[nH]c(=O)nc1N ([1,5] hydrogen shift): computed barriers against R (gas phase, electronic energies; closed-shell steps only; lowest routes found; ±0.8 kcal/mol)

R = cyano: N#Cc1c[nH]c(=O)nc1N → N#Cc1cnc(=O)[nH]c1N

| R | barrier (kcal/mol) | reaction energy (kcal/mol) |
|---|---|---|
| acetamido | 70.5 | 4.6 |
| carbamoyl | 71.5 | 2.9 |
| dimethylamino | 71.7 | 7.7 |
| amino | 71.9 | 6.7 |
| methylsulfinyl | 72.2 | 5.6 |
| tert-butyl | 72.3 | 7.9 |
| hydroxy | 72.3 | 8.0 |
| 2-oxopropyl | 72.4 | 5.6 |
| 2-furyl | 72.5 | 6.2 |
| isopropenyl | 72.7 | 6.3 |
| bromo | 72.7 | 7.0 |
| isopropyl | 72.8 | 8.2 |
| chloro | 72.8 | 7.2 |
| chloromethyl | 72.9 | 6.9 |
| methoxy | 72.9 | 9.5 |
| fluoro | 72.9 | 8.6 |
| methoxymethyl | 73.2 | 7.1 |
| methyl | 73.3 | 8.1 |
| methylthio | 73.5 | 6.7 |
| trimethylsilyl | 73.5 | 7.5 |
| 2-thienyl | 73.5 | 6.9 |
| ethyl | 73.6 | 8.1 |
| vinyl | 73.6 | 7.3 |
| silyl | 73.7 | 7.1 |
| carboxymethyl | 73.7 | 6.1 |
| 4-methoxyphenyl | 73.8 | 7.1 |
| H | 73.8 | 7.5 |
| propynyl | 73.9 | 6.9 |
| 4-methylphenyl | 73.9 | 7.1 |
| phenyl | 74.0 | 7.0 |
| 4-chlorophenyl | 74.0 | 7.0 |
| ethynyl | 74.1 | 6.7 |
| trifluoromethyl | 74.1 | 7.2 |
| difluoromethyl | 74.1 | 6.4 |
| phenoxy | 74.2 | 8.1 |
| mercapto | 74.3 | 6.5 |
| cyano | 74.7 | 6.0 |
| benzyl | 75.0 | 7.4 |
| formyl | 75.1 | 3.7 |
| oxiranyl | 75.9 | 6.6 |
| 2-hydroxyethyl | 76.3 | 10.0 |
| fluoromethyl | 77.4 | 7.2 |
| aminomethyl | 78.2 | 6.7 |